Substituent effects on [R]C=CCCl with hydrazine (addition), calculated (gas phase, no zero-point energy; relative to separate molecules; closed-shell steps only; lowest routes found)

R = fluoromethyl: FC/C=C/CCl.NN → NNC(CF)CCCl

barrier, reaction energy (kJ/mol)
R = methylsulfinyl, 172 ± 3, -96 ± 3
R = fluoromethyl, 175 ± 2, -93 ± 2
R = trifluoromethyl, 188 ± 3, -102 ± 3
R = H, 188 ± 2, -91 ± 2
R = dimethylphosphino, 202 ± 9, -81 ± 3
R = 4-methoxyphenyl, 211 ± 4, -81 ± 4